Calculated reaction energies (gas phase, no zero-point energy; reactants and products apart; closed-shell steps only)

product, reaction energy (kJ/mol)

CCC#CCC1=C(O)CO1
C=C(O)C(=O)CC#CCC	-148 ± 2
CC/C=C1\CC12OCC2=O	-36 ± 2
CC/C=C1\CC12OC=C2O	+57 ± 2
CCC#CCC1OCC1=O	-65 ± 2
CCC#CC=C=C(O)CO	-10 ± 2
COC1(Br)C=C1F
COC1=CC1(F)Br	-35 ± 2
COC1=C(F)C1Br	+10 ± 2
C=O.FC1C=C1Br	+30 ± 2
C=O.FC1=C(Br)C1	+83 ± 2
COC1(F)C=C1Br	-37 ± 2
C=CC#CC.N=C(F)C(F)Cl
CC1=C=CC[C@](F)([C@H](F)Cl)N1	-54 ± 3
CC1=C=CCN[C@]1(F)[C@H](F)Cl	-18 ± 3
CC1=C=CC[C@](F)([C@@H](F)Cl)N1	-53 ± 3
C=C/C(C(=N)C(F)Cl)=C(\C)F	-139 ± 3
CC=C=CC/N=C(/F)C(F)Cl	-49 ± 3
C/C(F)=C1\NO1.C=Cn1nn[nH]c1=O
C=Cn1nnnc1OC(C)(F)C(=N)O	-340 ± 4
C=Cn1c(=O)nnn1[C@]1([C@H](C)F)NO1	-60 ± 4
C[C@H](N)N1N[C@H]1C
C[CH-]/[NH+]=N/C(C)N	+21 ± 2
C=CN(C)PC.S=C1C[C-]2[S+]3OC123
C=CN(C)P(C)C12C[C-](S)C13O[S+]32	-141 ± 4
CPN(C)/C=C/S[C-]1CC2[S+]3OC123	-101 ± 4
CCN(C(=N)Br)[SiH](C)O
Br.CCN(C#N)[SiH](C)O	+61 ± 3
C=C.C[SiH](O)/N=C(/N)Br	+87 ± 3
CCNC#N.C[SiH](O)Br	+30 ± 3
C=C.C[SiH](O)NC(=N)Br	+79 ± 3
CC(C)(C)NOC=O
CC(C)(C)N.O=C=O	-213 ± 2
CC1(C)CC(O)ON1	+24 ± 2
CC(C)(CC=O)NO	+47 ± 2
C.CC(C)=NOC=O	+43 ± 2